Calculated relative energies of isomers, kcal/mol (gas phase, electronic energies; best shapes found; machine-learned potential, ±0.6 kcal/mol)

COC1(C)NCOC1=O < C=NC(C)(OC)C(=O)O < C[C@]12NCO[C@@]1(O)CO2
0.0, 6.0, 15.8